Computed reactions, easiest found (gas phase, no zero-point energy; products apart, ions in contact; closed-shell steps only)

Reactions of COO/C(Cl)=C/S
→ C[O-].O=C(Cl)C=[SH+]: Ea = 4 ± 1 kcal/mol   reaction energy 1 ± 2 kcal/mol  (dissociation)
→ COC(S)C(=O)Cl: Ea = 8 ± 1 kcal/mol   reaction energy -71 ± 1 kcal/mol  ([1,3] shift of a group)

Reactions of CCC1ONC1=O
→ CCC=O.N=C=O: Ea = 41 ± 2 kcal/mol   reaction energy -42 ± 1 kcal/mol  (retro-[2+2] cycloaddition)
→ CCC1ON=C1O: Ea = 66 ± 1 kcal/mol   reaction energy 8 ± 1 kcal/mol  ([1,3] hydrogen shift)
→ C=C.OC1=CON1: Ea = 75 ± 1 kcal/mol   reaction energy 58 ± 1 kcal/mol  (loss of ethylene)
→ CCC(=C=O)ON: Ea = 84 ± 1 kcal/mol   reaction energy 21 ± 1 kcal/mol